Calculated reaction energies (gas phase, no zero-point energy; reactants and products apart)

**C[C@]1(O)NC[C@]2(Cl)[BH2-][C@@]21C#[O+]**

| product | reaction energy (kJ/mol) | kind |
|---|---|---|
| CC(=O)NC[C@]1(Cl)[BH2-][C@H]1C#[O+] | -50 ± 3 |  |
| CC(=O)[C@@]1(C#[O+])[BH2-][C@@]1(Cl)CN | 18 ± 3 |  |
| CC1=NC[C@]2(Cl)[BH2-][C@]12C#[O+].O | 31 ± 3 | loss of water |


**COCCOCO**

| product | reaction energy (kJ/mol) | kind |
|---|---|---|
| C=O.COCCO | 67 ± 1 | loss of formaldehyde |
| C=COC.OCO | 45 ± 1 |  |
| C=COCO.CO | 62 ± 1 | loss of methanol |
| CO.COCC=O | 62 ± 1 | loss of methanol |


**C/C(O)=C(\C)[C@H](C)[C@H](N)O**

| product | reaction energy (kJ/mol) | kind |
|---|---|---|
| C/C(O)=C(\C)C(C)C=O.N | 50 ± 3 | loss of ammonia |


**C=COC(=O)O.CC(=O)CN=S**

| product | reaction energy (kJ/mol) | kind |
|---|---|---|
| CC(=O)/C=N/SCCOC(=O)O | -195 ± 9 | addition |
| CC(=O)/C=N/SC(C)OC(=O)O | -194 ± 9 | addition |
| C=COC(O)(O)S/N=C/C(C)=O | -58 ± 9 | addition |
| C/C(=C/N=S)OCCOC(=O)O | -69 ± 9 | addition |
| C.C=COC(=O)OC(=O)CN=S | 16 ± 9 |  |